Computed reactions and barriers (gas phase, electronic energies; reactants and products apart; machine-learned potential, ±0.8 kcal/mol)

CC(C)(C)N[C:1](C)=[O:2].[N+](=[NH:3])=[N-:4] → CC(C)(C)N[C:1]1(C)[O:2][NH:3]N=[N:4]1 ([3+2] cycloaddition): formed C1–N4, O2–N3; energy change +37 kcal/mol   Ea = 55 kcal/mol

CC(=[O:1])[NH:2][C:3](C)(C)[CH3:4].[N+](=[NH:5])=[N-:6] → CC([OH:1])=[NH:2].C[C:3](C)=[CH2:4].[N+](=[N-:5])=[NH:6] (fragmentation): broken N2–C3, C4–H7, N5–H8; formed O1–H8, H7–N6; energy change +31 kcal/mol   Ea = 60 kcal/mol